Calculated reactions, lowest barriers found (gas phase, no zero-point energy; products apart; closed-shell steps only; from a machine-learned potential)

reactant: C#CCC(C)CC=O
product: C[C@@H]1C=C=C[C@H](O)C1
barrier: 55.7 ± 0.3 kcal/mol
reaction energy: 18.1 ± 0.3 kcal/mol

reactant: C#CCC(C)CC=O
product: CC1C=C=COCC1
barrier: 60.2 ± 0.4 kcal/mol
reaction energy: 14.8 ± 0.3 kcal/mol

reactant: C#CCC(C)CC=O
product: C=C1CC(C)C=CO1
barrier: 65.6 ± 2.0 kcal/mol
reaction energy: -20.3 ± 0.3 kcal/mol

reactant: C#CCC(C)CC=O
product: C#CCC(C)/C=C/O
barrier: 69.8 ± 0.3 kcal/mol
reaction energy: 9.1 ± 0.3 kcal/mol

reactant: C#CCC(C)CC=O
product: C=C1CC(C)CC1=O
barrier: 72.5 ± 0.3 kcal/mol
reaction energy: -36.0 ± 0.3 kcal/mol


reactant: N#CCCCCC=O
product: OC1CCCC=C=N1
barrier: 54.4 ± 0.6 kcal/mol
reaction energy: 35.3 ± 0.6 kcal/mol

reactant: N#CCCCCC=O
product: N=C1CCCC=CO1
barrier: 65.1 ± 0.6 kcal/mol
reaction energy: 9.8 ± 0.6 kcal/mol

reactant: N#CCCCCC=O
product: N#CCCC/C=C/O
barrier: 70.7 ± 0.6 kcal/mol
reaction energy: 8.1 ± 0.6 kcal/mol

reactant: N#CCCCCC=O
product: C=C=N.C=CCC=O
barrier: 72.8 ± 0.6 kcal/mol
reaction energy: 51.8 ± 0.6 kcal/mol

reactant: N#CCCCCC=O
product: N=C=CCCCC=O
barrier: 94.9 ± 0.6 kcal/mol
reaction energy: 27.3 ± 0.6 kcal/mol

reactant: N#CCCCCC=O
product: N=C1CCC1CC=O
barrier: 106.4 ± 0.6 kcal/mol
reaction energy: 21.1 ± 0.6 kcal/mol


reactant: CS(=O)(=O)C(CC=O)CC(N)=O
product: CS(=O)(=O)[C@@H]1C=C(N)O[C@@H](O)C1
barrier: 40.2 ± 0.8 kcal/mol
reaction energy: 14.5 ± 0.9 kcal/mol

reactant: CS(=O)(=O)C(CC=O)CC(N)=O
product: C=S1(=O)OC(O)CC1CC(N)=O
barrier: 49.7 ± 0.8 kcal/mol
reaction energy: 41.0 ± 0.8 kcal/mol

reactant: CS(=O)(=O)C(CC=O)CC(N)=O
product: C=S1(=O)OC(N)(O)CC1CC=O
barrier: 58.3 ± 0.8 kcal/mol
reaction energy: 55.7 ± 0.8 kcal/mol

reactant: CS(=O)(=O)C(CC=O)CC(N)=O
product: CS1(=O)=C(CC(N)=O)CC(O)O1
barrier: 59.5 ± 0.9 kcal/mol
reaction energy: 43.9 ± 0.9 kcal/mol

reactant: CS(=O)(=O)C(CC=O)CC(N)=O
product: CS1(=O)(O)NC(=O)CC1CC=O
barrier: 62.3 ± 0.9 kcal/mol
reaction energy: 52.5 ± 0.8 kcal/mol

reactant: CS(=O)(=O)C(CC=O)CC(N)=O
product: CS(=O)(=O)C(/C=C(\N)O)CC=O
barrier: 62.3 ± 0.8 kcal/mol
reaction energy: 22.2 ± 0.8 kcal/mol

reactant: CS(=O)(=O)C(CC=O)CC(N)=O
product: CS(=O)(=O)C(CC=O)CC(=N)O
barrier: 66.6 ± 0.8 kcal/mol
reaction energy: 15.6 ± 0.8 kcal/mol

reactant: CS(=O)(=O)C(CC=O)CC(N)=O
product: CS(=O)(O)=C(CC=O)CC(N)=O
barrier: 70.7 ± 0.8 kcal/mol
reaction energy: 40.8 ± 0.8 kcal/mol

reactant: CS(=O)(=O)C(CC=O)CC(N)=O
product: CC(CC(=O)NC=O)S(C)(=O)=O
barrier: 85.7 ± 0.8 kcal/mol
reaction energy: -4.6 ± 0.8 kcal/mol